[1,5] shift of a group: 12 computed examples (gas phase, electronic energies; closed-shell steps only)

(reaction energy, barrier; kJ/mol)
CC1N=CC(N)=C1S | Cn1cc(N)c(S)c1 | -10 ± 2 | 225 ± 2
N#CC/C=C/C=O | C=C/C=C\OC#N | +116 ± 2 | 382 ± 2
CC1=CC2NSC2=N1 | CC1=NC(=S)[C@@H]2N[C@H]12 | -80 ± 3 | 130 ± 9
CC1=C=C(C)N=CC1 | CC1=NC(C)CC#C1 | +44 ± 2 | 309 ± 2
NCc1ccccc1 | C=C1C=CC(N)C=C1 | +109 ± 2 | 447 ± 2
NC1SC/C1=N/C(=O)Cl | N/C=C1/CSOC(Cl)=N1 | +54 ± 3 | 196 ± 9
CSC1=NC=C=C(O)C1(C)C | CSc1ncc(C)c(O)c1C | -295 ± 3 | 179 ± 3
CC1N=CC(N)=C1S | CC1(S)C=NC=C1N | +25 ± 2 | 212 ± 2
C=CC(C)=C=CC=C=O | C#C/C(C)=C\CC=C=O | +15 ± 2 | 243 ± 2
CC(=O)C/C=C/C=O | C=C/C=C/OC(C)=O | -4 ± 1 | 364 ± 2
CC(C)(C)/C=C\C=O | CO/C=C\C=C(C)C | +53 ± 1 | 307 ± 1
O=C1OCC2=CC=CC12 | O=C1OCC12C=CC=C2 | +35 ± 2 | 136 ± 2